Addition, calculated (electronic energies, gas phase; relative to separate molecules; closed-shell steps only; ±0.6 kcal/mol)

(reaction energy, barrier; kcal/mol)
C=CCC#N.C=COC | COC(C)C/C=C\C#N | -26 | 33
C=CCC#N.C=COC | C=CC=C=NC(C)OC | 1 | 35
C=Cc1ccccc1.OO | CC(OO)c1ccccc1 | -20 | 42
C=Cc1ccco1.CBC | C=C[C-]1C=CC[O+]1B(C)C | 30 | 42
C=Cc1ccc(Cl)cc1.N | C/C=C1\C=CC(Cl)=CC1N | 15 | 81
C=CC(=C)C.F | C=C(C)C(C)F | -12 | 46
C=CC(=C)C.CBC | CB(C)CC=C(C)C | -32 | 24
C#N.C=CC(F)F | C=NCC=C(F)F | 3 | 50
C=CC(C)C.CCO | CCOCCC(C)C | -16 | 56
C1=CCC=C1.C=CS | C=CSC1C=CCC1 | -20 | 28
C=Cc1ccco1.CBC | C/C=C1\OC=CC1B(C)C | -17 | 48
C=CC(Br)=C=O.CCSN[SiH3] | C=CC(Br)(C=O)[SiH2]NSCC | -36 | 19
C=CC(F)F.C=P | C=PCCC(F)F | -30 | 29
BC.C=CCC | CBC(C)CC | -33 | -4
C=CC(Br)=C=O.CCSN[SiH3] | C/C=C(/Br)C(=O)C(C)SN[SiH3] | -33 | 49